Calculated reaction energies (gas phase, electronic energies; reactants and products apart; closed-shell steps only; ±3 kJ/mol)

CC[C@@H]1CC[CH2:1][C@@:2]1([SiH3])[CH3:3]>>CCC1CC[CH:1]=[C:2]1[SiH3].[CH4:3]
broken C1-H4, C2-C3; formed C3-H4
reaction energy 59 kJ/mol

* * *

CCC1C([PH2:4])=[N:3]1.SCO[C:2]#[N:1]>>CCC1C(=[PH:4])[N:3]1[C:2](OCS)=[NH:1]
broken P4-H5; formed N1-H5, C2-N3
reaction energy -122 kJ/mol

CC[CH:3]1C(P)=[N:4]1.SCO[C:2]#[N:1]>>CC[C:3]1=C(P)[N:4]1[C:2](OCS)=[NH:1]
broken C3-H5; formed N1-H5, C2-N4
reaction energy -5 kJ/mol

CC[CH:3]1N=[C:4]1P.SCO[C:2]#[N:1]>>CC[C:3]1=N[C:4]1(P)/[N:1]=[CH:2]/OCS
broken C3-H5; formed N1-C4, C2-H5
reaction energy -101 kJ/mol

* * *

CC(C)(OC[NH2:3])/[C:2](C)=[CH:1]\C>>CC1(C)OC[NH:3][C@H:1](C)[C@@H:2]1C
broken N3-H4; formed C1-N3, C2-H4
reaction energy -77 kJ/mol